Hydrogen shift, carried by another molecule, calculated (gas phase, electronic energies; reactants and products apart; closed-shell steps only; from a machine-learned potential)

barrier, reaction energy in kJ/mol
C/N=C/O.c1ccncc1 → CNC=O.c1ccncc1: 45 ± 3, -48 ± 3
C/N=C/C(F)(F)F.C=CC(=C)C → C=CC(=C)C.C=NCC(F)(F)F: 305 ± 4, -6 ± 4
C=NCC(=O)OC.c1ccoc1 → C/N=C\C(=O)OC.c1ccoc1: 314 ± 4, 2 ± 4
C=CO.C=NCC(F)F → C=NCC(F)F.CC=O: 124 ± 3, -39 ± 3
ONC1CCC1.PN1N=CN1 → ONC1CCC1.P[NH+]1N=C[N-]1: 113 ± 3, 72 ± 3
C/N=C\Cl.C=CO → C/N=C\Cl.CC=O: 123 ± 2, -39 ± 2
C#CCN=C.C#[N+][O-] → C#CCN=C.[C-]#[N+]O: 248 ± 2, 61 ± 2
C/N=C\C#N.N → CN=C=C=N.N: 238 ± 2, 179 ± 2